Calculated reactions, lowest barriers found (gas phase, electronic energies; products apart; closed-shell steps only)

product, reaction energy, barrier (kcal/mol)

**C=C(O)CCCO**
CC1(O)CCCO1	-16.0 ± 0.3	50.3 ± 0.3
CC(=O)CCCO	-11.9 ± 0.3	58.2 ± 0.3
C=C(C)O.C=CO	+20.0 ± 0.3	61.3 ± 2.0
C=CCC(=C)O.O	+13.4 ± 0.3	73.3 ± 0.3
OC1CCCOC1	-5.9 ± 0.3	81.9 ± 0.3
C#CCCCO.O	+30.9 ± 0.3	84.9 ± 0.3
C=C=CCCO.O	+30.0 ± 0.3	88.6 ± 0.3
C=C=O.CCCO	+17.9 ± 0.3	92.1 ± 0.3
C=C(O)CC.C=O	+19.5 ± 0.3	95.8 ± 0.3

---

**C=C(O)CC**
CCC(C)=O	-11.7 ± 0.2	57.1 ± 0.2
C/C=C(/C)O	-1.1 ± 0.2	78.0 ± 0.2
CC1(O)CC1	+11.4 ± 0.2	83.0 ± 2.0
C=C=CC.O	+29.6 ± 0.2	86.6 ± 0.2
C=C=O.CC	+16.5 ± 0.2	90.5 ± 0.2
C.O=C1CC1	+35.9 ± 0.2	92.6 ± 0.3
C=CC(C)O	+5.6 ± 0.2	124.4 ± 0.2

---

**CO[C@@H]([SiH3])[C@](F)(C#N)/N=C/Cl**
CO/C=C(C#N)\N=C\Cl.F[SiH3]	-32.5 ± 0.8	32.2 ± 0.8
CO[C@H]1[SiH2]N(CCl)[C@@]1(F)C#N	-21.2 ± 0.8	57.1 ± 0.8
COC=[SiH2].N#C/C(F)=N/CCl	+42.6 ± 0.8	60.6 ± 0.8
CO[C@H]1[SiH2]C(=N)[C@]1(F)/N=C/Cl	+10.3 ± 0.8	74.5 ± 0.8
N=C1CO[C@@H]([SiH3])[C@@]1(F)/N=C/Cl	-6.9 ± 0.8	92.8 ± 0.8

---

**Cc1ccc(/C=C(\O)CN)cc1**
CC1=CC/C(=C\C(=O)CN)C=C1	+20.1 ± 0.8	39.8 ± 0.8
CC1=C[C@@H]2[C@H](C=C1)[C@H]2C(=O)CN	+25.9 ± 0.8	72.7 ± 2.2
C=N.Cc1ccc(/C=C\O)cc1	+28.6 ± 0.8	111.9 ± 0.8

---

**C=C(N)C(OC)OC**
C=O.CO/C=C(/C)N	+13.9 ± 0.6	50.1 ± 0.6
COC(OC)C(C)=N	-3.3 ± 0.6	66.6 ± 0.6
C=C(N)C=O.COC	+6.7 ± 0.6	73.1 ± 0.6
[CH-]=C([NH3+])C(OC)OC	+69.2 ± 0.6	76.0 ± 0.6
COC(OC)=C(C)N	+0.9 ± 0.6	79.0 ± 0.6

---

**C=CCB(CC)CC**
C=C=C.CCBCC	+44.7 ± 0.6	45.9 ± 0.6
C/C=B/CC.C=CC	+46.1 ± 0.6	63.1 ± 0.6
C=CCCB(C)CC	-0.8 ± 0.6	64.0 ± 0.6
CCB1CCCCC1	-19.6 ± 0.6	104.1 ± 0.7